Isomers, calculated energies in eV (gas phase, electronic energies; best shapes found; ±0.02 eV)

isomer,energy
C=C(C#N)[SiH2]CC,0.00
C=C(C#N)C(C)[SiH3],0.35
C[C@H]1[SiH2][C@@]1(C)C#N,0.64
C[C@H]1[SiH2][C@]1(C)C#N,0.68
C=C1/C(=N/[SiH3])C1C,1.92